Computed reactions, easiest found (gas phase, no zero-point energy; products apart; closed-shell steps only; machine-learned potential)

Reactions of CC#CC(=N)CN

| product | barrier (kcal/mol) | reaction energy (kcal/mol) |
|---|---|---|
| C=C=C=C(N)CN | 57.8 ± 0.5 | 11.4 ± 0.5 |
| C=N.CC=C=C=N | 59.3 ± 0.5 | 35.7 ± 0.5 |
| CC#CC1(N)CN1 | 60.6 ± 0.5 | 17.9 ± 0.5 |
| C/C=C1/NCC1=N | 79.5 ± 0.6 | -2.6 ± 0.5 |
| CC1=CC(=N)CN1 | 80.1 ± 2.1 | -32.4 ± 0.5 |
| CC#CC#N.CN | 92.8 ± 0.5 | 10.3 ± 0.5 |

Reactions of CC1=CO[C@@H](C)[C@H]1C

| product | barrier (kcal/mol) | reaction energy (kcal/mol) |
|---|---|---|
| CC/C(C)=C(/C)C=O | 66.0 ± 0.4 | 0.5 ± 0.3 |